Loss of carbon dioxide: 6 computed examples (electronic energies, gas phase; products apart; closed-shell steps only; from a machine-learned potential, ±0.8 kcal/mol)

(barrier, reaction energy; kcal/mol)
NC[C@@H]1C(=O)NC(=O)[C@@H]1CC(=O)O | C[C@H]1C(=O)NC(=O)[C@H]1CN.O=C=O | 84 | -4
O=C1OCC(=S)O1 | O=C1CS1.O=C=O | 38 | 2
O=C1OCC(=S)O1 | O=C=O.S=C1CO1 | 62 | 21
C=C(OC(=O)O)[C@@]1(N)C[C@@H]1P | C=C(O)[C@@]1(N)C[C@@H]1P.O=C=O | 42 | -7
O=C(O)C[C@@H]1C(=O)NC(=O)[C@@H]1F | C[C@@H]1C(=O)NC(=O)[C@@H]1F.O=C=O | 78 | -4
CS[C@@H]1C(=O)NC(=O)[C@H]1C(=O)O | CSC1C=C(O)NC1=O.O=C=O | 29 | 16